Calculated reaction energies (gas phase, electronic energies; from a machine-learned potential, ±0.03 eV)

reaction, reaction energy (eV)
CNC[C@]1(C)C=C[C@H]1C -> C/C=C/C=C(\C)CNC | -0.56
CNC[C@]1(C)C=C[C@H]1C -> C/C=C\C=C(\C)CNC | -0.50